Addition, calculated barrier and reaction energy (gas phase, electronic energies; relative to separate molecules; ±0.8 kcal/mol)

barrier, reaction energy in kcal/mol
ClC1C=C[C]O1.O=C(O)c1conn1 → O=C(O[C@@H]1C=C[C@@H](Cl)O1)c1conn1: -11, -59
C[C@@]12NC[C@@H]1S2.S=NC1CNC1 → C[C@]12S[C@H]1CN2SNC1CNC1: 19, -34
C=C(O)C(F)F.NCC(F)=S → NCC(F)(S)CC(=O)C(F)F: 21, -24
C=C(O)COC.CC1=CC1(O)O → COCC(=O)C[C@@H]1[C@@H](C)C1(O)O: 21, -51
C=C1CN1CC.C[C@@H](Cl)[C@H](N)S → CCN1C[C@@]1(C)[NH2+][C@H]([S-])[C@@H](C)Cl: 25, -16
CC1=CC1CF.S=C1CC=NP1 → C[C@@]1(n2ccc(=S)[pH]2)C[C@@H]1CF: 28, -55
C/N=C1\OC1Cl.C=C(O)COC → C=N[C@@]1(C[C@H](O)COC)O[C@@H]1Cl: 28, -30
BrC1=CCCN1.C/C=N/SC → CSN[C@@H](C)[C@@H]1CCN=C1Br: 29, -25
CC(=S)ON.CC1=CC12NS2 → C=C1[C@@H]([C@](C)(S)ON)[C@]12NS2: 30, -15
C#CCOC#C.COC/N=C\Cl → C#CCOC(=C)C(Cl)/N=C/OC: 33, -60
C#C[C@@H]1C[C@H]1C.NCC=O → C[C@@H]1CC1=C=C[C@@H](O)CN: 34, -9
C#C[C@@H]1C[C@H]1C.NCC=O → C=C(O/C=C\N)[C@@H]1C[C@H]1C: 37, -26
C/C=C(/N)[SiH3].NC(F)N=C=O → C=C[C@@](N)([SiH3])C(=O)N[C@H](N)F: 38, -16
CC1NN=C1P.OC1CC1=C=S → C[C@@H]1NN[C@@]1(P)C(=S)C1=C[C@H]1O: 39, -8
C/C=C(/N)[SiH3].NC(F)N=C=O → CCC(N)([SiH3])C(=O)/N=C(/N)F: 39, -19
C=NSCOC.N#CC1CP1 → COCSNCP1CC1C#N: 39, -21
C/C=C(\F)CC.CCS/C=C\Cl → C=C[C@@](F)(CC)[C@H](CCl)SCC: 40, -19
C=C1CC(O)N1.Sc1ccco1 → O[C@@H]1CC(C[C@@H]2C=C(S)OC2)=N1: 42, -8
C=CC(=N)SC.N/C(CO)=N\O → C=C[C@@H](N[C@](N)(CO)N=O)SC: 46, 17
C=C1CC(O)N1.Sc1ccco1 → O[C@@H]1C=C(C[C@H]2CC=C(S)O2)N1: 49, -1
C=C(Br)C1=NC1.N=CSC1CC1 → C/C(Br)=C1/CN1C(=N)SC1CC1: 49, -23
O/C=C(\F)Cl.O[C@@H]1C[C@H]1Cl → O[C@H](O[C@@H]1C[C@H]1Cl)[C@H](F)Cl: 49, -25
C/C=N\N.C[C@@H]1[C@H](C)N1N → C[C@@H](NN)NN1[C@H](C)[C@@H]1C: 53, -12
C=CC(=N)SC.N/C(CO)=N\O → CSC(=N)CCO/N=C(\N)CO: 53, -17
C=C(O)C(F)F.NCC(F)=S → CC(O)(NCC(F)=S)C(F)F: 53, -22